Calculated reactions and barriers (gas phase, no zero-point energy; reactants and products apart; closed-shell steps only; from a machine-learned potential, ±0.7 kcal/mol)

reactant: CC(C)=C(C[SH:3])[C:1](C)=[O:2]
product: CC(C)=C1C[S:3][C:1]1(C)[OH:2]
bonds: broken S3–H4; formed C1–S3, O2–H4
barrier: 45 kcal/mol
reaction energy: 5 kcal/mol

reactant: CC(C)=C(C[SH:3])[C:2](=O)[CH3:1]
product: CC(C)=C1C[S:3][C:2]1=O.[CH4:1]
bonds: broken C1–C2, S3–H4; formed C1–H4, C2–S3
barrier: 71 kcal/mol
reaction energy: 3 kcal/mol

reactant: C[NH:1]C#[C:2]CBr.Cl[C:3]1=[N:4]SCC1
product: C[N:1]=C=[C:2](CBr)[C:3]1(Cl)CCS[NH:4]1
bonds: broken N1–H5; formed C2–C3, H5–N4
barrier: 20 kcal/mol
reaction energy: -29 kcal/mol

reactant: CN[C:1]#C[CH2:2]Br.Cl[C:3]1=[N:4]SCC1
product: CN[C:1](=C=[CH:2]Br)[C:3]1(Cl)CCS[NH:4]1
bonds: broken C2–H5; formed C1–C3, H5–N4
barrier: 37 kcal/mol
reaction energy: -20 kcal/mol

reactant: C=CC(C)OC/C=[CH:1]/C(OC)=[O:2]
product: C=CC(C)OCC=[C:1]=C(OC)[OH:2]
bonds: broken C1–H3; formed O2–H3
barrier: 79 kcal/mol
reaction energy: 45 kcal/mol

reactant: CO/C(N)=N/[O:1][CH:2](CN)[OH:3]
product: CO/C(N)=N/[OH:1].NC[CH:2]=[O:3]
bonds: broken O1–C2, O3–H4; formed O1–H4
barrier: 47 kcal/mol
reaction energy: 16 kcal/mol

reactant: C/C(=C/O)C(C)N/[N:1]=N/[SH:2]
product: C/C(=C/O)C(C)N[NH:1]N=[S:2]
bonds: broken S2–H3; formed N1–H3
barrier: 35 kcal/mol
reaction energy: 4 kcal/mol

reactant: C/C(=C/O)C(C)[NH:1]/N=[N:2]/S
product: C/C(=C/O)C(C)/[N:1]=N/[NH:2]S
bonds: broken N1–H3; formed N2–H3
barrier: 42 kcal/mol
reaction energy: 0 kcal/mol

reactant: C/C(=C/[OH:1])[CH:2](N/N=N/S)[CH3:3]
product: C/C(C=[O:1])=[CH:2]/N/N=N/S.[CH4:3]
bonds: broken O1–H4, C2–C3; formed C3–H4
barrier: 62 kcal/mol
reaction energy: 3 kcal/mol

reactant: C[CH2:1]/[C:2](=C\F)[Cl:3]
product: C[CH:1]=[C:2]=CF.[ClH:3]
bonds: broken C1–H4, C2–Cl3; formed Cl3–H4
barrier: 78 kcal/mol
reaction energy: 32 kcal/mol